Isomers by computed energy, kcal/mol (electronic energies, gas phase; best shapes found; machine-learned potential, ±0.5 kcal/mol)

| isomer | energy |
|---|---|
| CC(C)C/C(N)=N/C=S | 0 |
| CC(=N)N(C=S)C(C)C | 8 |
| C=C(N)N(C=S)C(C)C | 14 |
| CC(C)[N+]1=C(N)CC1[S-] | 32 |
| C=C([NH-])[NH+](C=S)C(C)C | 66 |

---

| isomer | energy |
|---|---|
| OB1C=NC(O)C1 | 0 |
| OB1C=NOCC1 | 32 |
| C=NOCCB=O | 36 |
| C=CO/N=C\BO | 55 |
| O[B-]1=C=[NH+]OCC1 | 66 |
| O[B-]1=CC[OH+]N=C1 | 87 |